Calculated barriers (gas phase, no zero-point energy; relative to separate molecules; closed-shell steps only)

From CCC1=NC=CO1.COC(=O)ON1OS1
1. CC[C@]12N=C[C@H](O1)[C@@](OC)(ON1OS1)O2; Ea = 155 ± 5 kJ/mol  ([4+2] cycloaddition)

* * *

From C=C1C[C@H]1C[BH2-][O+]1C[C@H]1CBr
1. C=C1C[C@H]1CBO[C@@H](C)CBr; Ea = 168 ± 3 kJ/mol

* * *

From C#CC(O)NC=O
1. C#CC=O.N=CO; Ea = 121 ± 2 kJ/mol
2. C#CC(O)/N=C/O; Ea = 213 ± 2 kJ/mol  ([1,3] hydrogen shift)
3. C#C/C=N/C=O.O; Ea = 244 ± 2 kJ/mol  (loss of water)
4. C#CC=O.NC=O; Ea = 262 ± 2 kJ/mol
5. C#CC=N.O=CO; Ea = 273 ± 2 kJ/mol  (loss of formic acid)
6. C=C1C(O)N1C=O; Ea = 335 ± 2 kJ/mol
7. OC1C=COC=N1; Ea = 399 ± 2 kJ/mol

* * *

From C=CNOCOCC
1. CC=N.CCOC=O; Ea = 124 ± 3 kJ/mol
2. C/C=N/OCOCC; Ea = 238 ± 2 kJ/mol  ([1,3] hydrogen shift)

* * *

From C[C@H]1C[C@@]1(Br)[C@H]1CO1
1. C[C@H]1C[C@@]1(Br)CC=O; Ea = 258 ± 9 kJ/mol
2. Br.C[C@H]1C=C1[C@H]1CO1; Ea = 289 ± 2 kJ/mol  (loss of hydrogen bromide)
3. C/C=C/[C@H](Br)[C@H]1CO1; Ea = 296 ± 2 kJ/mol
4. C=CC[C@@H](Br)[C@H]1CO1; Ea = 302 ± 9 kJ/mol
5. CC(C)/C(Br)=C1\CO1; Ea = 340 ± 9 kJ/mol

* * *

From C/C=C/C(N)(O)S
1. C/C=C/C(N)=O.S; Ea = 99 ± 2 kJ/mol  (loss of hydrogen sulfide)
2. C/C=C/C([NH3+])(O)[S-]; Ea = 146 ± 2 kJ/mol  ([1,3] hydrogen shift)
3. C/C=C/C(N)=S.O; Ea = 149 ± 2 kJ/mol  (loss of water)
4. C/C=C/C(=O)S.N; Ea = 163 ± 2 kJ/mol  (loss of ammonia)
5. C/C=C/C(=N)S.O; Ea = 228 ± 2 kJ/mol  (loss of water)

* * *

From C[C@H]1O[C@@H](SF)[C@H]1F
1. CC1O[S+](F)[CH-]C1F; Ea = 150 ± 2 kJ/mol  ([1,2] shift of a group)
2. C[C@H]1OC(=S)[C@H]1F.F; Ea = 220 ± 2 kJ/mol  (loss of hydrogen fluoride)
3. C/C=C\F.O=CSF; Ea = 245 ± 2 kJ/mol  (retro-[2+2] cycloaddition)
4. C=C[C@H](F)[C@@H](O)SF; Ea = 264 ± 2 kJ/mol
5. C[C@@H](SF)[C@H](F)C=O; Ea = 292 ± 2 kJ/mol

* * *

From COC(=C=C=N)CF
1. CC(=C=N)C(=O)CF; Ea = 232 ± 3 kJ/mol  ([1,3] shift of a group)
2. C=O.N=CC#CCF; Ea = 232 ± 2 kJ/mol  (loss of formaldehyde)
3. CO/C(=C\C#N)CF; Ea = 296 ± 2 kJ/mol

* * *

From CC(=C=O)N=S.CC(C)(Cl)NF
1. C/C(N=S)=C(/O)N(F)C(C)(C)Cl; Ea = 125 ± 9 kJ/mol  (addition)
2. C/C(=N\S)C(=O)N(F)C(C)(C)Cl; Ea = 157 ± 4 kJ/mol  (addition)
3. C/C(=N\[S-])C(=O)F.C/[NH+]=C(\C)Cl; Ea = 199 ± 9 kJ/mol

* * *

From FC1=C=CN=C(F)O1
1. O=C(F)/N=C\C#CF; Ea = 43 ± 2 kJ/mol  (ring opening)
2. C#CC(=O)F.N#CF; Ea = 145 ± 3 kJ/mol  (retro-[4+2] cycloaddition)
3. FC1=C2C=NC2(F)O1; Ea = 217 ± 2 kJ/mol  (ring closure (ring of 4))
4. FC1(F)N=CC#CO1; Ea = 352 ± 3 kJ/mol  ([1,5] shift of a group)

* * *

From S=C(Br)C1NN1S
1. S=NN/C=C(\S)Br; Ea = 94 ± 2 kJ/mol
2. [S-]/C(Br)=C\[NH+]=N\S; Ea = 101 ± 2 kJ/mol  (ring opening)
3. NC(N=S)C(=S)Br; Ea = 140 ± 2 kJ/mol
4. Br.S=C1SN2NC12; Ea = 195 ± 2 kJ/mol  (loss of hydrogen bromide)
5. S[C@]1(Br)SN2N[C@@H]21; Ea = 202 ± 2 kJ/mol
6. S.S=C(Br)C1N=N1; Ea = 213 ± 9 kJ/mol  (loss of hydrogen sulfide)

* * *

From C/C=C(\C)CC(C)=C=N
1. C[C@H]1C(=N)[C@]2(C)C[C@]12C; Ea = 182 ± 9 kJ/mol
2. C/C=C(\C)CC1(C)C=N1; Ea = 279 ± 3 kJ/mol
3. C=C1C[C@H](C)[C@@H](C)C1=N; Ea = 290 ± 9 kJ/mol